Easiest reactions found, calculated (electronic energies, gas phase; reactants and products apart; machine-learned potential)

reaction, reaction energy, barrier (kcal/mol)
N=C=NCC(=O)O -> NC1=NCC(=O)O1 | -16 ± 1 | 39 ± 1
N=C=NCC(=O)O -> N#CNCC(=O)O | -4 ± 1 | 48 ± 1
N=C=NCC(=O)O -> N=C1N=CC(O)O1 | 10 ± 1 | 63 ± 1
N=C=NCC(=O)O -> [NH2+]=C=N/C=C(\[O-])O | 25 ± 1 | 71 ± 1
N=C=NCC(=O)O -> N=C=NC=C(O)O | 20 ± 1 | 73 ± 1
N=C=NCC(=O)O -> N=c1[nH]cc(O)o1 | 12 ± 1 | 77 ± 1
N=C=NCC(=O)O -> CN=C=N.O=C=O | -6 ± 1 | 80 ± 1
N=C=NCc1ccncc1 -> C=C1C=CN=CC1NC#N | 26 ± 1 | 46 ± 1
N=C=NCc1ccncc1 -> N#CN1CC12C=CN=CC2 | 39 ± 1 | 68 ± 2
N=C=NCc1ccncc1 -> N=C1N=C[C@@H]2C=CN=C[C@H]12 | 13 ± 1 | 79 ± 2
N=C=NCc1ccncc1 -> N#CNCc1ccncc1 | -4 ± 1 | 79 ± 1
N=C=NCc1ccncc1 -> N=C=N/C=C1\C=CN=CC1 | 25 ± 1 | 91 ± 1
N=C=NCc1ccncc1 -> N=C=N/C=C1/C=CN=CC1 | 24 ± 1 | 103 ± 1
N=C=NCc1ccncc1 -> C=NC(=N)C1C=C=CC=N1 | 77 ± 1 | 111 ± 2
CS.O=C1C=C(C(=O)O)C(=O)N1 -> CSC1C(=O)NC(=O)C1=C(O)O | -16 ± 1 | 15 ± 1
CS.O=C1C=C(C(=O)O)C(=O)N1 -> CS[C@@H]1C(=O)NC(=O)[C@H]1C(=O)O | -23 ± 1 | 31 ± 1
CS.O=C1C=C(C(=O)O)C(=O)N1 -> CS.O=C1C=C(C(=O)O)C(O)=N1 | 22 ± 1 | 46 ± 1
C=CN(C)C.O=C1C=C(B(O)O)C(=O)N1 -> CC(N(C)C)N1C(=O)C=C(B(O)O)C1=O | -21 ± 1 | 16 ± 1
C=CN(C)C.O=C1C=C(B(O)O)C(=O)N1 -> C=C[N+](C)(C)C1(B(O)O)CC([O-])=NC1=O | 21 ± 1 | 94 ± 1